Calculated reaction energies (gas phase, no zero-point energy; closed-shell steps only; ±0.4 kcal/mol)

# C#C[C@@H]1O[C@@H](CO)CC1=C
1. C=C1CC(CO)OC12C=C2; energy change 10.8 kcal/mol
2. C#C[C@]12C[C@H]1C[C@H](CO)O2; energy change 5.0 kcal/mol